Calculated reaction path (gas phase, electronic energies; ±3 kJ/mol)

COCc1ccnc(CO)n1 → COCC1=NC(C=O)NC=C1

Start (Å)
C 0.46 0.73 -1.12
C 1.71 0.14 -1.14
N 2.21 -0.49 -0.07
C 1.44 -0.54 1.01
N 0.21 -0.02 1.13
C -0.27 0.62 0.06
C 1.99 -1.25 2.21
O 3.27 -1.77 1.98
C -1.64 1.23 0.22
O -2.28 1.48 -1.01
C -2.82 0.30 -1.57
H 0.05 1.25 -1.97
H 2.33 0.18 -2.02
H 2.01 -0.55 3.04
H 1.30 -2.05 2.48
H 3.50 -1.54 1.07
H -2.24 0.58 0.86
H -1.53 2.19 0.72
H -3.55 -0.16 -0.90
H -2.03 -0.43 -1.79
H -3.31 0.58 -2.50

Saddle point (Å), 280 kJ/mol above the start
C 0.47 0.46 -1.13
C 1.75 -0.04 -1.06
N 2.26 -0.57 0.05
C 1.34 -0.72 1.10
N 0.18 0.05 1.23
C -0.24 0.56 0.10
C 2.11 -1.19 2.25
O 3.32 -1.47 1.97
C -1.49 1.40 0.19
O -2.17 1.54 -1.03
C -2.85 0.36 -1.40
H 0.08 0.92 -2.02
H 2.43 0.04 -1.90
H 1.69 -1.41 3.22
H 1.01 -1.89 1.19
H 3.34 -1.10 0.96
H -2.14 0.98 0.96
H -1.20 2.41 0.50
H -3.58 0.08 -0.64
H -2.15 -0.47 -1.55
H -3.36 0.57 -2.34

Product (Å), 92 kJ/mol from the start
C 0.53 0.44 -1.22
C 1.83 0.05 -1.16
N 2.30 -0.56 -0.05
C 1.32 -1.03 0.89
N 0.23 -0.09 1.12
C -0.16 0.52 0.05
C 1.98 -1.34 2.21
O 3.18 -1.32 2.36
C -1.30 1.50 0.17
O -2.18 1.43 -0.93
C -2.92 0.23 -0.94
H 0.13 0.93 -2.09
H 2.55 0.25 -1.95
H 1.29 -1.57 3.03
H 0.86 -1.97 0.52
H 3.27 -0.58 0.22
H -1.83 1.30 1.11
H -0.91 2.51 0.19
H -3.51 0.12 -0.03
H -2.26 -0.64 -1.05
H -3.59 0.28 -1.80

Bond lengths, start to saddle to product (Å; atoms in order): C7–H15 1.09, 1.68, 2.12; O8–H16 0.97, 1.08, 2.27; N3–H16 2.01, 1.51, 1.01; C4–H15 2.12, 1.21, 1.11